Computed reactions, easiest found (gas phase, no zero-point energy; relative to separate molecules; products apart, ions in contact)

CC1CN=NS1.CON=C1C=C1
  CO/N=C1/C[C@@H]1N1N=C[C@H](C)S1   ΔE = -29.0 ± 0.8 kcal/mol   activation energy 32.7 ± 0.8 kcal/mol  (addition)
  CONC1(N2N=CC(C)S2)C=C1   ΔE = -8.3 ± 0.8 kcal/mol   activation energy 35.2 ± 0.9 kcal/mol  (addition)
  CC1C=NN=[S+]1.CO[N-]C1=CC1   ΔE = +26.6 ± 2.2 kcal/mol   activation energy 38.7 ± 2.2 kcal/mol  (hydrogen transfer between molecules)
C=N/C=C1/CO1.CC(O)C(=O)S
  C[C@@H](O)[C@@]1(S)CN=C[C@@]2(CO2)O1   ΔE = -31.7 ± 0.8 kcal/mol   activation energy 30.9 ± 0.8 kcal/mol  ([4+2] cycloaddition)
  C/C(O)=C(\S)OCN/C=C1/CO1   ΔE = -2.1 ± 0.8 kcal/mol   activation energy 31.5 ± 0.8 kcal/mol  (addition)
  C=NCC1(O/C(S)=C(\C)O)CO1   ΔE = -13.4 ± 0.8 kcal/mol   activation energy 41.7 ± 0.9 kcal/mol  (addition)
  C/N=C\[C@@]1(C[C@H](O)C(=O)S)CO1   ΔE = -31.6 ± 0.8 kcal/mol   activation energy 57.7 ± 0.8 kcal/mol  (addition)
CO[C@@](C)(F)[C@@H](Br)C(C)C
  C=C(OC)C(Br)C(C)C.F   ΔE = +16.1 ± 0.7 kcal/mol   activation energy 54.1 ± 0.7 kcal/mol  (loss of hydrogen fluoride)
  Br.COC(C)(F)C=C(C)C   ΔE = +17.3 ± 0.7 kcal/mol   activation energy 59.5 ± 0.7 kcal/mol  (loss of hydrogen bromide)
COC1(N)CCOCS1
  COC(=N)CCOCS   ΔE = +4.5 ± 0.6 kcal/mol   activation energy 37.9 ± 0.6 kcal/mol
  CO.N=C1CCOCS1   ΔE = +14.7 ± 0.6 kcal/mol   activation energy 51.3 ± 0.6 kcal/mol  (loss of methanol)
  CN.O=C1CCOCS1   ΔE = +5.5 ± 0.7 kcal/mol   activation energy 69.7 ± 0.6 kcal/mol  (loss of methylamine)
  COCOCCC(N)=S   ΔE = -2.2 ± 0.6 kcal/mol   activation energy 70.2 ± 0.6 kcal/mol
  CSCOCCC(N)=O   ΔE = -17.5 ± 0.6 kcal/mol   activation energy 73.2 ± 0.6 kcal/mol
  COC1=CCOCS1.N   ΔE = +20.1 ± 0.6 kcal/mol   activation energy 78.8 ± 0.6 kcal/mol  (loss of ammonia)
  COC1([NH3+])[CH-]COCS1   ΔE = +70.1 ± 0.6 kcal/mol   activation energy 79.4 ± 0.6 kcal/mol  ([1,3] hydrogen shift)
  CCOCSC(=N)OC   ΔE = +4.4 ± 0.6 kcal/mol   activation energy 93.7 ± 0.6 kcal/mol